Loss of methanethiol, calculated barrier and reaction energy (gas phase, no zero-point energy; products apart; closed-shell steps only; machine-learned potential)

barrier, reaction energy in kcal/mol
CCNC(C)(SC)C(C)C | CCNC(C)=C(C)C.CS | 43.4 ± 0.7 | 21.1 ± 0.7
CCC(NCN)SC | C/C=C/NCN.CS | 50.0 ± 0.6 | 20.6 ± 0.6
COC(C)(CNO)SC | CO/C(C)=C\NO.CS | 60.7 ± 0.6 | 23.4 ± 0.6
C/C=C(/CCC)CSC | C=CC(=C)CCC.CS | 61.3 ± 2.1 | 21.8 ± 0.6
CC/C(=C\N)SC | CC=C=CN.CS | 90.2 ± 0.5 | 38.7 ± 0.5